Lowest calculated barriers found (electronic energies, gas phase; reactants and products apart; ±0.03 eV)

{"reactant": "COC#CBr.NC/C(Cl)=C/O", "reactions_ev": [{"product": "C[O+]1[C-]=C(Br)[C@](Cl)(CN)[C@H]1O", "barrier": 1.2, "reaction_energy": -0.16, "type": "[3+2] cycloaddition"}, {"product": "CO/C(=C\\Br)C(O)/C(Cl)=C/N", "barrier": 1.34, "reaction_energy": -2.39, "type": "addition"}, {"product": "CO/C=C(\\Br)C(O)/C(Cl)=C/N", "barrier": 1.42, "reaction_energy": -2.44, "type": "addition"}]}
{"reactant": "COC1C=C(C)CN1N", "reactions_ev": [{"product": "C=O.CC1C=CN(N)C1", "barrier": 2.13, "reaction_energy": 0.56, "type": "loss of formaldehyde"}, {"product": "COC1C=C(C)C=N1.N", "barrier": 2.71, "reaction_energy": -0.59, "type": "loss of ammonia"}]}
{"reactant": "N=CON=C=S", "reactions_ev": [{"product": "[S-]c1noc[nH+]1", "barrier": 0.9, "reaction_energy": -0.65, "type": "ring closure (ring of 5)"}, {"product": "N#CSNC=O", "barrier": 0.94, "reaction_energy": -1.97, "type": "[3,3] sigmatropic shift"}]}